Calculated reactions and barriers (gas phase, no zero-point energy; ±0.5 kcal/mol)

reactant: [OH+]=C(CCC#[N:2])[OH:1]
product: OC(CCC#[NH+:2])=[O:1]
bonds: broken O1–H3; formed N2–H3
barrier: 16 kcal/mol
reaction energy: -4 kcal/mol

reactant: N#CCCC([OH:1])=[OH+:2]
product: N#CCCC([OH2+:1])=[O:2]
bonds: broken O2–H3; formed O1–H3
barrier: 49 kcal/mol
reaction energy: 18 kcal/mol